Calculated relative energies of isomers, kcal/mol (electronic energies, gas phase; best shapes found; machine-learned potential, ±0.6 kcal/mol)

CC1OC(=O)C(=O)O1  0.0
O=CCC(=O)C(=O)O  9.5
C=COC(=O)C(=O)O  14.6
O=C1O[C@H]2C[C@]1(O)O2  34.4

---

C[C@H]1CC=N[C@H](O)C1  0.0
CC(C)C/C=N\C=O  7.0
CC(CC=N)CC=O  9.8

---

C=CC(=O)P(C=N)OC  0.0
C=C/C(OC=N)=P/OC  7.5
C=C=C(OC=N)POC  24.9
C=C=C1OC(N)P1OC  25.5

---

C/N=C/C(=O)C(C)C  0.0
CN[C@H]1C[C@H](C)C1=O  11.0
CN[C@H]1C[C@@]1(C)C=O  14.9
CNC1=C(O)C(C)C1  21.6
CNC1CC(C)=C1O  22.9
C/[NH+]=C1/C[C@H](C)[C@H]1[O-]  47.7